Computed reactions and their energies (gas phase, no zero-point energy; products apart; machine-learned potential, ±0.02 eV)

C[C:2]1([O:3][CH3:4])CSC1=[CH2:1]>>C[C:2]1=C([CH3:1])SC1.[O:3]=[CH2:4]
broken C2–O3, C4–H5; formed C1–H5
energy change 0.50 eV

C=[C:1]1[S:2][CH2:3][C:4]1(C)OC>>C=[C:1]([S-:2])[CH2:3]/[C:4](C)=[O+]/C
broken C1–C4, S2–C3; formed C1–C3
energy change 1.59 eV

C=C1S[CH2:1][C:2]1(C)[O:3]C>>C=C1S[CH:1]=[C:2]1C.C[OH:3]
broken C1–H4, C2–O3; formed O3–H4
energy change 0.94 eV

COC1(C)C[S:3][C:2]1=[CH2:1]>>COC(C)(C[SH:3])[C:2]#[CH:1]
broken C1–H4, C2–S3; formed S3–H4
energy change 0.90 eV